Isomers by computed energy, kcal/mol (gas phase, electronic energies; best shapes found; from a machine-learned potential)

C=C/C=N/C(C)=N\CC < C=CC/N=C(C)/N=C/C < CC/N=C(/C)N1C=CC1
0.0, 3.2 ± 0.7, 19.0 ± 0.6

---

c1cc2c(o1)CCO2 < C=C=C1OCCC1=O < C=C=C(O)C(=O)C=C < C=C=C1OCC=C1O < C=C=COCC=C=O
0.0, 12.4 ± 0.3, 16.9 ± 0.3, 19.9 ± 0.3, 35.8 ± 0.3